[R]c1ccccc1 with hydrogen chloride (addition): calculated barriers against R (electronic energies, gas phase; relative to separate molecules; lowest routes found; machine-learned potential, ±0.7 kcal/mol)

R = aminomethyl: Cl.NCc1ccccc1 → NCC1(Cl)C=CC=CC1

R,barrier / kcal/mol,reaction energy / kcal/mol
amino,30.1,15.2
methoxy,35.9,15.0
aminomethyl,42.6,13.4
dihydroxyboryl,44.4,15.5
cyclopropyl,44.4,15.9
2-hydroxyethyl,46.9,17.0
fluoromethyl,48.3,15.2
formyl,50.2,19.7